Calculated reactions (gas phase, electronic energies; machine-learned potential)

{
  "reactant": "CNC1(O)NCN1",
  "reactions_kj_mol": [
    {
      "product": "CNC(=O)NCN",
      "barrier": 132,
      "error": 2
    },
    {
      "product": "CN.O=C1NCN1",
      "barrier": 138,
      "error": 2,
      "type": "loss of methylamine"
    },
    {
      "product": "C/N=C(\\O)NCN",
      "barrier": 182,
      "error": 2
    }
  ]
}

{
  "reactant": "NC1=COC(N)(C=O)C1",
  "reactions_kj_mol": [
    {
      "product": "N=C1CC(N)=COC1O",
      "barrier": 112,
      "error": 3
    },
    {
      "product": "N[C@@]1(C=O)C[C@]1(N)C=O",
      "barrier": 144,
      "error": 9,
      "type": "[1,3] shift of a group"
    },
    {
      "product": "N=C(C=O)CC(N)C=O",
      "barrier": 188,
      "error": 3
    },
    {
      "product": "NC(=C=O)C/C(N)=C\\O",
      "barrier": 251,
      "error": 3
    },
    {
      "product": "NC1=C[C@]2(N)O[C@H]1[C@@H]2O",
      "barrier": 254,
      "error": 3
    }
  ]
}

{
  "reactant": "NC(=O)C/C([O-])=C\\C(=O)CF",
  "reactions_kj_mol": [
    {
      "product": "N=C([O-])CC(=O)CC(=O)CF",
      "barrier": 123,
      "error": 3,
      "type": "[1,5] hydrogen shift"
    },
    {
      "product": "N/C([O-])=C\\C(=O)CC(=O)CF",
      "barrier": 269,
      "error": 3,
      "type": "[1,3] hydrogen shift"
    },
    {
      "product": "NC1(O)CC([O-])=C=C(CF)O1",
      "barrier": 387,
      "error": 3
    }
  ]
}